Easiest reactions found, calculated (electronic energies, gas phase; products apart; ±1.8 kJ/mol)

reactant: C=C(F)/C=C/Cl
product: FC1=CC(Cl)C1
reaction energy: 36 kJ/mol
barrier: 171 kJ/mol

reactant: C=C(F)/C=C/Cl
product: C#C/C=C/Cl.F
reaction energy: 119 kJ/mol
barrier: 321 kJ/mol

reactant: C=C(F)/C=C/Cl
product: C#CC(=C)F.Cl
reaction energy: 144 kJ/mol
barrier: 339 kJ/mol

reactant: C=C(F)/C=C/Cl
product: C=C=C=CCl.F
reaction energy: 158 kJ/mol
barrier: 360 kJ/mol